NCC=O with 12 partners: lowest calculated barriers found (electronic energies, gas phase; relative to separate molecules)

| partner | products | barrier (kJ/mol) | reaction energy (kJ/mol) |
|---|---|---|---|
| methanol | COC(O)CN | 129 ± 2 | -74 ± 2 |
| silane | NCCO[SiH3] | 140 ± 2 | -174 ± 1 |
| 2-methoxybutadiene | COC1=CCC(CN)OC1 | 138 ± 3 | -100 ± 3 |
| methylenetrimethylphosphorane | CP(C)(C)(C)O/C=C/N | 46 ± 3 | -64 ± 3 |
| methylamine | CNC(O)CN | 103 ± 2 | -68 ± 2 |
| pyrrole | NC[C@@H](O)[C@H]1C=CN=C1 | 169 ± 3 | +1 ± 3 |
| methanethiol | CSC(O)CN | 146 ± 2 | -63 ± 2 |
| hydrogen fluoride | NCC(O)F | 148 ± 1 | -61 ± 1 |
| dimethylamine | CN(C)C(O)CN | 99 ± 2 | -61 ± 2 |
| hydroxylamine | NCC(O)NO | 124 ± 2 | -72 ± 2 |
| ozone | NC(C=O)OOO | 58 ± 9 | -205 ± 2 |
| methyl hydroperoxide | COOC(O)CN | 132 ± 2 | -72 ± 2 |